Computed reactions, easiest found (electronic energies, gas phase; products apart)

From O/C=C(/Cl)CO
  C=C(Cl)C=O.O   barrier 33 ± 1 kcal/mol   ΔE = +4 ± 1 kcal/mol  (loss of water)
  O=CC(Cl)CO   barrier 50 ± 1 kcal/mol   ΔE = -8 ± 1 kcal/mol
  O=C/C(Cl)=C/O.[H][H]   barrier 57 ± 1 kcal/mol   ΔE = +19 ± 1 kcal/mol  (loss of hydrogen)
  Cl.OC=C=CO   barrier 80 ± 1 kcal/mol   ΔE = +30 ± 1 kcal/mol  (loss of hydrogen chloride)
  C=O.O/C=C\Cl   barrier 83 ± 2 kcal/mol   ΔE = +19 ± 1 kcal/mol  (loss of formaldehyde)
  O=C/C(Cl)=C\O.[H][H]   barrier 86 ± 1 kcal/mol   ΔE = +27 ± 1 kcal/mol  (loss of hydrogen)